Isomers by computed energy, kcal/mol (gas phase, electronic energies; best shapes found; machine-learned potential, ±0.7 kcal/mol)

CCC1(N)C=CCCC1  0.0
CC[C@]12CCCC[C@H]1N2  9.9
CCC1([NH3+])[C-]=CCCC1  71.3

C/C=C1\C(=O)CCC=C1C  0.0
C=C=C(C)/C(=C/C)C(C)=O  35.4
C=C=C(C)/C(C=C)=C(\C)O  44.5

C=CC1=C(C)CO[SiH2]1  0.0
C/C=C1/[SiH2]OC=C1C  1.1
C=C1CO[SiH2]/C1=C/C  8.0

COC/N=C(\C#N)NC=O  0.0
COC/N=C(C#N)/N=C/O  9.0
CO/C=N/C(=C=N)NC=O  17.6

CC(=O)CCC(=O)C(=O)CN  0.0
CC1(O)CC=C(C(=O)CN)O1  4.0
CC1=CCC(O)(C(=O)CN)O1  4.6
CC(=O)C/C=C(/O)C(=O)CN  8.4
C=C(O)CCC(=O)C(=O)CN  12.8

N#C/C=C(\O)C(=O)CC(F)F  0.0
N#C/C=C(/O)C(=O)CC(F)F  0.2
N#CCC(=O)C(=O)CC(F)F  1.0
N=C1CC(=O)/C(=C/C(F)F)O1  4.3
N#CCC(=O)/C(O)=C/C(F)F  4.5
N=C=CC(=O)C(=O)CC(F)F  16.9
N#C/C=C1/OC1(O)CC(F)F  31.3

CCC(C=O)/C=C\S  0.0
CCC(/C=C\S)=C\O  4.8
CC/C(=C\C=S)CO  5.6
CC/C(=C/C=S)CO  6.1
CC[C@H]1[C@@H](O)[C@@H]1C=S  13.8

C=C(C=O)C1(F)CN1  0.0
C=C1[C@H]2ONC[C@@]12F  56.3
CC1=CC1(F)CN=O  62.2

CC(=S)C1=CC[SiH2]C1  0.0
C=C(S)C1=CC[SiH2]C1  5.5
C1C/C(=C2\CS2)C[SiH2]1  15.5
C/C(S)=C1/C[Si@H]2C[C@@H]12  36.4

Cc1ccc(C(=O)CS)o1  0.0
CC#CCC(=O)C(=O)CS  36.0
CC#CCC1(O)SCC1=O  39.2
CC#C/C=C1/OC1(O)CS  65.9
CC1=C=CC(C(=O)CS)O1  71.6